Isomers by computed energy, kcal/mol (gas phase, no zero-point energy; best shapes found; from a machine-learned potential, ±0.6 kcal/mol)

| isomer | energy |
|---|---|
| CC1=C(N)CNC1 | 0 |
| CNCC(C)=C=N | 24 |
| C[C@H]1CN2C[C@@]12N | 29 |
| C[C@]12CN[C@H]1[C@H]2N | 35 |

---

| isomer | energy |
|---|---|
| OC1N=C(CF)NS1 | 0 |
| O/C=N\C(CF)=[NH+]/[S-] | 6 |
| O=CN/C(CF)=[NH+]\[S-] | 6 |
| N=C(CF)/N=C\SO | 8 |
| OC1N/C(=C/F)NS1 | 18 |

---

| isomer | energy |
|---|---|
| O=C=C1C(=S)OCCC1Cl | 0 |
| C=CC(Cl)C(=C=O)C(O)=S | 8 |
| C=CC(Cl)C(=C=O)C(=O)S | 8 |
| O=C=C(C=S)C(Cl)CC=O | 15 |
| O=CCC(Cl)C(=C=S)C=O | 16 |
| O=C=C=C(S)OC/C=C/Cl | 39 |
| O=C=C1[C]SOCCC1Cl | 43 |

---

| isomer | energy |
|---|---|
| CC(C)(/N=C/OS)OSC=O | 0 |
| CC(C)(/N=C(\C=O)OS)OS | 13 |
| CC(C)(/N=C1/OSC1O)OS | 13 |

---

| isomer | energy |
|---|---|
| C1=N[SiH2]CCCC1 | 0 |
| C=C[SiH2]/N=C\CC | 18 |
| C/C=C\N1[SiH2]C1C | 39 |

---

| isomer | energy |
|---|---|
| C[C@@H](N)[C@]1(Cl)C=N1 | 0 |
| C[C@H]1N[C@@H]2N[C@@]21Cl | 6 |
| CC1NC=[NH+][C-]1Cl | 6 |